Calculated reaction path (gas phase, electronic energies; machine-learned potential, ±0.6 kcal/mol)

C=C(N)C(=S)C(=C)Cl → [NH2+]=C1CCC(Cl)=C1[S-] (ring closure (ring of 5))

Start (Å)
C 0.54 -0.61 1.33
C -0.56 -0.06 0.78
N -1.60 0.46 1.53
C -0.74 -0.02 -0.68
S -2.23 0.04 -1.36
C 0.47 -0.01 -1.53
C 1.56 0.72 -1.24
Cl 0.39 -0.88 -3.02
H 0.62 -0.72 2.41
H 1.33 -1.00 0.72
H -2.49 0.47 1.04
H -1.67 0.11 2.47
H 2.38 0.77 -1.93
H 1.60 1.29 -0.33

Saddle point (Å), 21.6 kcal/mol above the start
C 0.72 -0.39 1.01
C -0.59 -0.06 0.63
N -1.55 0.32 1.49
C -0.91 -0.05 -0.79
S -2.46 -0.08 -1.37
C 0.32 0.03 -1.49
C 1.45 0.51 -0.83
Cl 0.46 -0.58 -3.08
H 1.05 -0.11 2.01
H 1.20 -1.26 0.59
H -2.45 0.49 1.06
H -1.50 0.07 2.45
H 2.43 0.26 -1.22
H 1.41 1.42 -0.26

Product (Å), -18.4 kcal/mol from the start
C 0.83 0.04 0.83
C -0.63 -0.02 0.56
N -1.59 -0.12 1.43
C -0.97 0.03 -0.84
S -2.58 -0.03 -1.35
C 0.25 0.14 -1.47
C 1.45 0.15 -0.57
Cl 0.44 0.26 -3.15
H 1.07 0.90 1.46
H 1.16 -0.85 1.36
H -2.53 -0.14 0.99
H -1.44 -0.16 2.42
H 2.11 -0.69 -0.79
H 2.03 1.06 -0.69

Bond lengths, start to saddle to product (Å; atoms in order): C1-C7 3.08, 2.18, 1.54


CCC(P)N1CCCCO1 → C=CCCN(O)C(P)CC

Start (Å)
C 1.22 -1.52 -2.25
C 0.71 -2.05 -0.91
C -0.51 -1.29 -0.40
P -1.32 -2.08 1.10
N -0.17 0.12 -0.18
C -1.34 0.98 0.01
C -0.86 2.41 0.21
C 0.12 2.47 1.38
C 1.17 1.38 1.22
O 0.55 0.12 1.08
H 2.09 -2.09 -2.58
H 1.51 -0.47 -2.16
H 0.46 -1.59 -3.02
H 0.44 -3.10 -1.01
H 1.49 -1.99 -0.15
H -1.28 -1.27 -1.18
H -0.14 -2.63 1.66
H -1.65 -3.28 0.42
H -1.94 0.64 0.86
H -1.94 0.90 -0.90
H -1.71 3.06 0.39
H -0.36 2.74 -0.70
H -0.41 2.30 2.32
H 0.60 3.45 1.43
H 1.80 1.57 0.34
H 1.80 1.29 2.10

Saddle point (Å), 80.0 kcal/mol above the start
C 1.14 -1.73 -2.10
C 0.56 -2.15 -0.76
C -0.61 -1.27 -0.31
P -1.51 -1.93 1.20
N -0.15 0.10 -0.11
C -1.25 1.08 -0.06
C -0.73 2.50 0.12
C 0.30 2.53 1.24
C 1.53 1.92 0.93
O 0.54 0.15 1.13
H 1.98 -2.36 -2.37
H 1.48 -0.69 -2.07
H 0.39 -1.81 -2.89
H 0.22 -3.18 -0.80
H 1.33 -2.09 0.02
H -1.35 -1.23 -1.12
H -0.40 -2.57 1.80
H -1.97 -3.11 0.56
H -1.92 0.83 0.77
H -1.80 0.98 -1.00
H -1.58 3.15 0.36
H -0.29 2.86 -0.81
H 0.11 1.31 1.70
H 0.26 3.28 2.02
H 1.77 1.59 -0.07
H 2.33 1.92 1.66

Product (Å), 14.7 kcal/mol from the start
C 1.06 -1.95 -1.88
C 0.30 -2.35 -0.62
C -0.78 -1.35 -0.24
P -1.88 -1.92 1.18
N -0.20 -0.03 0.01
C -1.18 1.04 0.13
C -0.54 2.41 -0.07
C 0.51 2.74 0.94
C 1.78 3.01 0.64
O 0.46 -0.14 1.29
H 1.83 -2.68 -2.11
H 1.53 -0.98 -1.76
H 0.39 -1.90 -2.73
H -0.17 -3.32 -0.75
H 0.99 -2.44 0.23
H -1.45 -1.21 -1.09
H -0.90 -2.65 1.88
H -2.37 -3.06 0.49
H -1.70 0.98 1.09
H -1.92 0.88 -0.66
H -1.34 3.16 -0.01
H -0.11 2.46 -1.07
H 1.26 0.37 1.17
H 0.20 2.77 1.98
H 2.12 2.99 -0.39
H 2.50 3.27 1.40

Changing bonds at start, saddle and product (Å; atoms numbered as listed): C8-H23 1.09, 1.32, 2.50; C9-O10 1.42, 2.04, 3.48; O10-H23 2.69, 1.36, 0.96